Calculated start, saddle point and product (electronic energies, gas phase; ±2 kJ/mol)

C=C(O)C=C=N → C/C(O)=C\C#N ([1,5] hydrogen shift)

11
reactant, positions in Å
C -1.5 0.1 0.1
C -0.3 0.3 0.7
O -0.2 1.1 1.9
C 0.9 -0.3 0.3
C 1.2 -0.7 -0.9
N 1.3 -1.2 -2.0
H -1.6 -0.5 -0.8
H -2.4 0.6 0.5
H -1.1 1.4 2.1
H 1.7 -0.3 1.0
H 1.7 -0.5 -2.7

11
transition state, 155 kJ/mol above the reactant
C -1.0 0.2 -0.4
C -0.1 0.2 0.6
O -0.2 1.0 1.7
C 1.1 -0.5 0.6
C 1.3 -1.1 -0.6
N 0.8 -1.1 -1.7
H -1.3 -0.7 -0.9
H -1.8 1.0 -0.4
H -1.1 1.4 1.7
H 1.9 -0.3 1.4
H 0.2 -0.1 -1.7

11
product, -125 kJ/mol relative to the reactant
C -1.1 0.4 -0.5
C -0.0 0.2 0.6
O -0.2 0.6 1.8
C 1.1 -0.5 0.3
C 1.5 -1.0 -0.9
N 1.7 -1.5 -2.0
H -2.0 -0.1 -0.1
H -1.2 1.5 -0.6
H -1.1 1.1 1.8
H 1.9 -0.6 1.1
H -0.8 -0.1 -1.4

Bond lengths, start to saddle to product (Å; atoms in order): N6–H11 1.02, 1.18, 2.95; C1–H11 4.35, 1.73, 1.09


O=C(COc1ccccc1)O[O-] → O=C([O-])CO[C@@]12C=CC=C[C@@H]1O2

19
reactant, positions in Å
C 0.2 -0.9 2.1
C -0.3 0.5 2.6
O 0.5 1.3 3.0
O -1.6 0.6 2.7
O -2.4 -0.5 2.2
O 1.2 -0.6 1.0
C 0.7 -0.2 -0.2
C -0.7 0.0 -0.4
C -1.1 0.4 -1.7
C -0.1 0.6 -2.7
C 1.2 0.4 -2.4
C 1.6 -0.0 -1.2
H -0.6 -1.5 1.7
H 0.8 -1.3 2.9
H -1.4 -0.1 0.4
H -2.1 0.6 -1.9
H -0.5 0.9 -3.7
H 1.9 0.5 -3.2
H 2.7 -0.2 -1.0

19
transition state, 73 kJ/mol above the reactant
C 0.4 -0.9 2.2
C 0.4 0.4 3.0
O 0.8 0.5 4.1
O 0.0 1.4 2.3
O -0.7 0.9 1.0
O 1.0 -0.7 0.9
C 0.2 -0.0 -0.0
C -0.9 -0.7 -0.6
C -1.3 -0.5 -1.9
C -0.6 0.4 -2.8
C 0.6 1.0 -2.2
C 1.0 0.8 -0.9
H -0.6 -1.3 2.1
H 1.1 -1.6 2.7
H -1.5 -1.4 -0.0
H -2.1 -1.0 -2.3
H -0.9 0.5 -3.8
H 1.2 1.6 -2.9
H 1.8 1.3 -0.5

19
product, -136 kJ/mol relative to the reactant
C 0.6 -0.5 2.3
C 1.6 0.7 2.7
O 1.5 1.0 3.9
O 2.3 1.2 1.8
O -1.5 -0.5 0.2
O 0.7 -1.0 1.0
C -0.1 -0.4 0.0
C -0.9 -1.3 -0.9
C -1.2 -0.8 -2.2
C -0.9 0.5 -2.6
C -0.1 1.3 -1.7
C 0.3 0.9 -0.5
H -0.4 -0.2 2.5
H 0.8 -1.3 2.9
H -0.9 -2.3 -0.7
H -1.7 -1.4 -2.9
H -1.1 0.9 -3.5
H 0.2 2.3 -2.1
H 1.1 1.4 0.1

Changing bonds at start, saddle and product (Å; atoms numbered as listed): O4–O5 1.47, 1.53, 4.45; O5–C7 3.88, 1.63, 1.43; O5–C12 5.25, 2.55, 2.46